Easiest reactions found, calculated (gas phase, electronic energies; relative to separate molecules; products in contact)

Start: O=[O+][O-].SC1CO1
- O=[S+]C1CO1.[O-]O: barrier 0.47 ± 0.03 eV; ΔE -1.93 ± 0.09 eV
- [O-]OO.[SH+]=C1CO1: barrier 0.97 ± 0.09 eV; ΔE +0.67 ± 0.09 eV